Loss of ethane, calculated reaction energy and barrier (gas phase, no zero-point energy; products apart; closed-shell steps only; ±0.03 eV)

reaction energy, barrier in eV
CC/C(NS)=C(\C)PC>>CC.CPC(C)=C=NS  1.13  4.54
CC[Si@@]1(O)O[C@H]1Br>>CC.O=[Si]1OC1Br  2.17  2.94
CCC1(O)OCOC1=S>>CC.O=C1OCOC1=S  0.41  3.84
CC[C@@](CN)(SS)[C@@](C)(F)Cl>>CC.CC(F)(Cl)C(CN)=S=S  1.09  3.63
CCS/C(C)=C(\N)O>>CC.CC(=S)C(=N)O  0.47  2.69
CCC1(C)N=CCN1>>CC.Cc1ncc[nH]1  -0.23  3.24